Calculated relative energies of isomers, kcal/mol (electronic energies, gas phase; best shapes found)

| isomer | energy |
|---|---|
| O=C1NC=CC1CCCC=S | 0.0 |
| N/C=C\C1CCCC(=S)C1=O | 5.1 ± 0.8 |
| N=C[C@H]1[C@@H]2CCCC(=S)[C@]12O | 16.6 ± 0.8 |
| CCCC(=S)C(=O)/C=C/C=N | 22.2 ± 0.8 |

| isomer | energy |
|---|---|
| C=C1COCOC1=O | 0.0 |
| C=C1COC(O)C1=O | 6.9 ± 0.3 |
| C=C1CO[C@H]2O[C@@]12O | 26.9 ± 0.3 |

| isomer | energy |
|---|---|
| CO/N=C(\O)C=S | 0.0 |
| CONC(=O)C=S | 2.4 ± 0.5 |
| CONC(O)=C=S | 31.2 ± 0.5 |

| isomer | energy |
|---|---|
| C=C(C)c1cc(ON)c(C)o1 | 0.0 |
| C=C(C)C#CC(ON)C(C)=O | 30.7 ± 0.8 |
| C=C(C)C#C/C(ON)=C(\C)O | 33.5 ± 0.8 |
| CC1=C=C2[C@H](ON)[C@@]2(C)OC1 | 81.9 ± 0.8 |

| isomer | energy |
|---|---|
| C=C=C(C)C(=C)C1=NC1 | 0.0 |
| C=C1C(C)=C2CN3CC123 | 32.1 ± 0.6 |
| C=C=C(C)C1=C2CN2C1 | 49.6 ± 0.6 |

| isomer | energy |
|---|---|
| C=CC1=CSC(=S)C1 | 0.0 |
| C=CC1=CSCC1=S | 1.9 ± 0.6 |
| C=C/C(C=C=S)=C/S | 29.3 ± 0.6 |
| C=CC(=C=S)CC=S | 32.0 ± 0.6 |
| C=CC1(C=S)CC1=S | 47.4 ± 0.6 |